Lowest calculated barriers found (gas phase, no zero-point energy; products apart)

{"reactant": "C/C=C/C(=C=C=S)OC", "reactions_kcal_mol": [{"product": "COC1=CC(C)SC#C1", "barrier": 40.2, "reaction_energy": 33.9, "error": 0.7, "type": "ring closure (ring of 6)"}, {"product": "C/C=C/C#CC=S.C=O", "barrier": 60.1, "reaction_energy": 25.2, "error": 0.6, "type": "loss of formaldehyde"}, {"product": "C/C=C/C(=O)C#CSC", "barrier": 61.4, "reaction_energy": -5.8, "error": 0.8, "type": "[1,5] shift of a group"}, {"product": "C=C/C=C(\\C=C=S)OC", "barrier": 66.7, "reaction_energy": 0.0, "error": 0.7, "type": "[1,5] hydrogen shift"}, {"product": "C=O.CCC=C=C=C=S", "barrier": 71.3, "reaction_energy": 30.7, "error": 0.6, "type": "loss of formaldehyde"}]}

* * *

{"reactant": "C=C(F)[C@@]1(Br)CC[C@H](F)C1", "reactions_kcal_mol": [{"product": "F/C(CBr)=C1/CCC(F)C1", "barrier": 43.9, "reaction_energy": -2.3, "error": 2.1, "type": "[1,3] shift of a group"}, {"product": "Br.C=C(F)C1=CCC(F)C1", "barrier": 47.4, "reaction_energy": 12.9, "error": 2.1, "type": "loss of hydrogen bromide"}, {"product": "C=C(F)[C@H]1C[C@@H](F)C[C@H]1Br", "barrier": 62.1, "reaction_energy": 1.5, "error": 0.7}, {"product": "C=C(F)C1(Br)C=CCC1.F", "barrier": 62.7, "reaction_energy": 11.3, "error": 0.7, "type": "loss of hydrogen fluoride"}, {"product": "C#C[C@@]1(Br)CC[C@H](F)C1.F", "barrier": 76.2, "reaction_energy": 27.7, "error": 0.7, "type": "loss of hydrogen fluoride"}, {"product": "C[C@]1(F)[C@]2(F)CC[C@@]1(Br)C2", "barrier": 100.7, "reaction_energy": 4.9, "error": 0.7}]}